Lowest calculated barriers found (electronic energies, gas phase; products apart; from a machine-learned potential, ±0.6 kcal/mol)

# C/C=C/OC(C)(O)F
- CC(=O)F.CCC=O: activation energy 32.8 kcal/mol   energy change -3.4 kcal/mol
- C/C=C/OC(C)=O.F: activation energy 32.9 kcal/mol   energy change -0.3 kcal/mol  (loss of hydrogen fluoride)
- C/C=C/O.CC(=O)F: activation energy 44.4 kcal/mol   energy change +5.3 kcal/mol
- C=C(O)O/C=C/C.F: activation energy 49.6 kcal/mol   energy change +25.7 kcal/mol  (loss of hydrogen fluoride)
- C=C(O)F.CCC=O: activation energy 56.7 kcal/mol   energy change +21.7 kcal/mol